Loss of hydrogen bromide, calculated (gas phase, electronic energies; closed-shell steps only; ±0.03 eV)

barrier in eV
CN/C=C(\C)C(C)(O)Br>>Br.CN/C=C(\C)C(C)=O  0.39
CO[C@@H](C)[C@@](C)(Br)[C@@H](C)Br>>Br.CO/C(C)=C(\C)C(C)Br  2.42
CC(O)(Br)C#CC(=N)CO>>Br.C=C(O)C#CC(=N)CO  1.72
CSCCC(C)(O)Br>>Br.CSC/C=C(\C)O  1.77
C/C(CO)=N\C(Br)Br>>Br.C=C(CO)/N=C/Br  1.62
CO[C@@H](C)[C@@](C)(Br)[C@@H](C)Br>>Br.C=C[C@](C)(Br)[C@H](C)OC  2.33
CSCCC(C)(O)Br>>Br.CSCCC(C)=O  1.38
CC[C@@H]1CO[C@](O)(Br)S1>>Br.CCC1COC(=O)S1  0.45
CC/C=C(\Br)C(F)(Br)CCC>>Br.CC/C=C(F)/C(Br)=C/CC  1.99
C=CN(CCBr)/N=C/CC>>Br.C=CN(C=C)/N=C/CC  2.79
CC(O)(Br)C#CC(=N)CO>>Br.CC(=O)C#CC(=N)CO  1.31
F[C@@H]1OCCC[C@H]1Br>>Br.FC1C=CCCO1  2.62